Computed reactions and their energies (gas phase, electronic energies; products apart; ±0.5 kcal/mol)

{"reactant": "CSC1(N=N)CO1", "reactions_kcal_mol": [{"product": "C=O.CS[C]N=N", "reaction_energy": 20.1, "type": "retro-[2+1] cycloaddition"}, {"product": "C=[S+]C1([N-]N)CO1", "reaction_energy": 35.7, "type": "[1,5] hydrogen shift"}, {"product": "CSC1=NNCO1", "reaction_energy": -33.0, "type": "[1,3] shift of a group"}]}